Computed reactions and their energies (gas phase, no zero-point energy; reactants and products apart; closed-shell steps only; from a machine-learned potential, ±3 kJ/mol)

Start: C[C@@H](N)[C@@H](C)C(C)(C)C

| product | reaction energy (kJ/mol) |
|---|---|
| C=CC(C)C(C)(C)C.N | 53 |

* * *

Start: C=Cc1cc(=O)so1.CC(O)(S)Cl

| product | reaction energy (kJ/mol) |
|---|---|
| C[C@H](O[C@](C)(S)Cl)c1cc(=O)so1 | -55 |
| CC(S)(Cl)OCCc1cc(=O)so1 | -54 |

* * *

Start: C=C[C@]1(C)OC[C@@H]1[C@@H](C)F

| product | reaction energy (kJ/mol) |
|---|---|
| C/C=C(\C)OC/C=C(\C)F | -6 |
| C=C/C(C)=C\C(C)F.C=O | 52 |
| C=CC(C)=O.C=CC(C)F | 16 |
| C=C=C(C)[C@H](CO)[C@@H](C)F | 25 |

* * *

Start: CC#C/C(CCC)=N\C=O

| product | reaction energy (kJ/mol) |
|---|---|
| CCCC1=C=C(C)OC=N1 | 80 |

* * *

Start: CC/C(C)=C(/C=S)NC

| product | reaction energy (kJ/mol) |
|---|---|
| C=N.CCC(C)=C=CS | 152 |

* * *

Start: CC1=NC(=O)C1C

| product | reaction energy (kJ/mol) |
|---|---|
| C/C=C(\C)N=C=O | -62 |
| CC#N.CC=C=O | 43 |
| C=C1NC(=O)C1C | -23 |
| CC1=NC1(C)C=O | 83 |
| C=C1N=C(O)C1C | 49 |

* * *

Start: CSBC(=O)CC=C=O

| product | reaction energy (kJ/mol) |
|---|---|
| CSBC1C=CC(=O)O1 | -107 |
| CSBC1=CCC(=O)O1 | -122 |
| C=CC(=O)[BH-](C#[O+])SC | -27 |
| CSB1C(=O)CCC1=O | -73 |
| CS/B=C1\CCC(=O)O1 | 1 |

* * *

Start: [BH3-]/[O+]=C(/Cl)CCN

| product | reaction energy (kJ/mol) |
|---|---|
| Cl.[BH3-]OC1=[NH+]CC1 | 10 |
| C=N.[BH3-][OH+]C(=C)Cl | 186 |